Computed barriers for different R in [R]C1CCC(=O)N1 ([1,3] hydrogen shift) (gas phase, no zero-point energy; closed-shell steps only; lowest routes found; from a machine-learned potential)

R = methylsulfonyl: CS(=O)(=O)C1CCC(=O)N1 → CS(=O)(=O)C1CCC(O)=N1

barrier, kJ/mol
CC(C)C1CCC(=O)N1 → CC(C)C1CCC(O)=N1: 215 ± 3
O=C1CCC([SiH3])N1 → OC1=NC([SiH3])CC1: 214 ± 2
CC(C)(C)C1CCC(=O)N1 → CC(C)(C)C1CCC(O)=N1: 214 ± 3
N#CCC1CCC(=O)N1 → N#CCC1CCC(O)=N1: 216 ± 3
CC(=O)NC1CCC(=O)N1 → CC(=O)NC1CCC(O)=N1: 218 ± 3
C#CC1CCC(=O)N1 → C#CC1CCC(O)=N1: 217 ± 2
C[Si](C)(C)C1CCC(=O)N1 → C[Si](C)(C)C1CCC(O)=N1: 214 ± 3
COC(=O)C1CCC(=O)N1 → COC(=O)C1CCC(O)=N1: 222 ± 3
O=C1CCC(C(F)F)N1 → OC1=NC(C(F)F)CC1: 218 ± 3
N#Cc1ccc(C2CCC(=O)N2)cc1 → N#Cc1ccc(C2CCC(O)=N2)cc1: 222 ± 4
CC(=O)C1CCC(=O)N1 → CC(=O)C1CCC(O)=N1: 223 ± 3
CN(C)C1CCC(=O)N1 → CN(C)C1CCC(O)=N1: 216 ± 3
O=C1CCC(C(F)(F)F)N1 → OC1=NC(C(F)(F)F)CC1: 216 ± 3
CSC1CCC(=O)N1 → CSC1CCC(O)=N1: 214 ± 2
O=C1CCC(c2ccc(Cl)cc2)N1 → OC1=NC(c2ccc(Cl)cc2)CC1: 224 ± 4
N#CC1CCC(=O)N1 → N#CC1CCC(O)=N1: 215 ± 2
O=C1CCC(CCO)N1 → OCCC1CCC(O)=N1: 223 ± 3
O=C1CCC(O)N1 → OC1=NC(O)CC1: 221 ± 2
C=CC1CCC(=O)N1 → C=CC1CCC(O)=N1: 219 ± 2
C#CCC1CCC(=O)N1 → C#CCC1CCC(O)=N1: 217 ± 3
O=C1CCC(OC(F)(F)F)N1 → OC1=NC(OC(F)(F)F)CC1: 224 ± 3
O=C1CCC(Cl)N1 → OC1=NC(Cl)CC1: 221 ± 2
CC1CCC(=O)N1 → CC1CCC(O)=N1: 216 ± 2
O=C1CCC(C2CC2)N1 → OC1=NC(C2CC2)CC1: 218 ± 3
O=C1CCC(F)N1 → OC1=NC(F)CC1: 223 ± 2
O=C1CCC(c2ccccc2)N1 → OC1=NC(c2ccccc2)CC1: 224 ± 4
O=C1CCC(B(O)O)N1 → OB(O)C1CCC(O)=N1: 232 ± 3
NC1CCC(=O)N1 → NC1CCC(O)=N1: 224 ± 2
COCC1CCC(=O)N1 → COCC1CCC(O)=N1: 220 ± 3
O=C1CCC(CO)N1 → OCC1CCC(O)=N1: 213 ± 2
NC(=O)C1CCC(=O)N1 → NC(=O)C1CCC(O)=N1: 222 ± 3
O=C1CCC(CF)N1 → OC1=NC(CF)CC1: 216 ± 2
CC(=O)CC1CCC(=O)N1 → CC(=O)CC1CCC(O)=N1: 225 ± 3
Cc1ccc(C2CCC(=O)N2)cc1 → Cc1ccc(C2CCC(O)=N2)cc1: 225 ± 4
O=C1CCC(CCl)N1 → OC1=NC(CCl)CC1: 217 ± 2
O=C1CCC(S)N1 → OC1=NC(S)CC1: 221 ± 2
O=C1CCC(Br)N1 → OC1=NC(Br)CC1: 221 ± 2
O=C1CCCN1 → OC1=NCCC1: 216 ± 2
O=C1CCC(C(=O)O)N1 → O=C(O)C1CCC(O)=N1: 221 ± 3
C=C(C)C1CCC(=O)N1 → C=C(C)C1CCC(O)=N1: 217 ± 3
CS(=O)(=O)C1CCC(=O)N1 → CS(=O)(=O)C1CCC(O)=N1: 210 ± 3
CCC1CCC(=O)N1 → CCC1CCC(O)=N1: 215 ± 2
O=CC1CCC(=O)N1 → O=CC1CCC(O)=N1: 215 ± 2
NCC1CCC(=O)N1 → NCC1CCC(O)=N1: 219 ± 2
O=C1CC[C@@H]([C@@H]2CO2)N1 → OC1=N[C@H]([C@@H]2CO2)CC1: 220 ± 3